Computed reactant, transition state and product (electronic energies, gas phase; machine-learned potential, ±0.03 eV)

N/C(O)=N\c1cc[nH]c1 → NC(=O)Nc1cc[nH]c1 ([1,3] hydrogen shift)

Start (Å)
N -0.518 -1.591 -1.586
C 0.786 -1.305 -1.283
O 1.628 -2.046 -2.034
N 1.260 -0.502 -0.418
C 0.389 0.249 0.382
C -0.822 -0.152 1.031
C -1.271 0.926 1.757
N -0.390 1.952 1.575
C 0.628 1.555 0.746
H -0.660 -1.993 -2.495
H -1.185 -0.893 -1.305
H 2.510 -1.802 -1.732
H -1.277 -1.127 1.004
H -2.132 1.036 2.390
H -0.472 2.861 1.985
H 1.440 2.207 0.488

Saddle point (Å), 1.35 eV above the start
N -0.627 -1.639 -1.780
C 0.659 -1.391 -1.462
O 1.660 -1.980 -2.017
N 1.137 -0.569 -0.554
C 0.402 0.214 0.339
C -0.783 -0.159 1.042
C -1.144 0.913 1.821
N -0.226 1.904 1.624
C 0.719 1.497 0.718
H -0.789 -2.114 -2.648
H -1.315 -0.975 -1.471
H 2.173 -1.184 -1.113
H -1.279 -1.114 1.007
H -1.965 1.040 2.503
H -0.243 2.799 2.072
H 1.535 2.130 0.422

Product (Å), -0.55 eV from the start
N -0.556 -1.261 -1.884
C 0.774 -1.425 -1.584
O 1.518 -2.130 -2.241
N 1.206 -0.763 -0.463
C 0.418 0.046 0.376
C -0.689 -0.371 1.172
C -1.145 0.740 1.836
N -0.353 1.798 1.482
C 0.595 1.395 0.584
H -0.800 -1.541 -2.816
H -1.049 -0.480 -1.491
H 2.169 -0.935 -0.238
H -1.085 -1.368 1.237
H -1.956 0.859 2.531
H -0.455 2.734 1.824
H 1.321 2.075 0.177

Bond lengths, start to saddle to product (Å; atoms in order): O3–H12 0.96, 1.31, 2.42; N4–H12 2.23, 1.33, 1.00